[1,2] hydrogen shift, calculated reaction energy (gas phase, no zero-point energy; closed-shell steps only)

(reaction energy; kJ/mol)
C[C@H]1CC(F)=C(CN=O)[C@H]1O → C[C@H]1CC(F)=C(/C=[NH+]\[O-])[C@H]1O: -57 ± 3
CC(=O)C1=C(F)CN1 → C/C([O-])=C1/[NH+]=CC1F: 104 ± 3
C/C(CO)=C1\C=CC=[O+]1 → C/C(=C\[OH2+])c1ccco1: 104 ± 2
CS/C=C(\C)C(=O)N/C=N/N → CS/C=C(\C)C(=O)N/C=[NH+]/[NH-]: 70 ± 3
FC1=C2OCC2N=NC1 → FC1=C2OC[C-]2[NH+]=NC1: 79 ± 3
CCN(N)C(C)C(C)=O → CC[NH+](N)/C(C)=C(/C)[O-]: 107 ± 3
N=C1CC=C(N)C1=O → [NH-]C1=CCC(=[NH2+])C1=O: 164 ± 9
C=C1C(=N)C=NOC1=O → C=C1C(=N)[C]NOC1=O: 132 ± 3
NC1C=NOC/C1=N\O → NC1[C]NOC/C1=N\O: 139 ± 3
CC1=[O+]COCC1 → C[C-]1CC[OH+]C=[O+]1: 298 ± 1